Calculated reactions (gas phase, electronic energies; products apart; ±0.6 kcal/mol)

reactant: CC/C(N)=[C:1](\[Cl:2])[NH:3]P
product: CCC(N)=[C:1]=[N:3]P.[ClH:2]
bonds: broken C1–Cl2, N3–H4; formed Cl2–H4
barrier: 44.5 kcal/mol
reaction energy: 30.5 kcal/mol

reactant: CC/C(=C(\Cl)[NH:2][PH2:3])[NH2:1]
product: CCC(C(Cl)=[NH:2])=[NH:1].[PH3:3]
bonds: broken N1–H4, N2–P3; formed P3–H4
barrier: 49.5 kcal/mol
reaction energy: 17.5 kcal/mol

reactant: CC/C(N)=[C:1](\[Cl:2])[NH:3][PH2:4]
product: CCC(N)=[C:1]=[NH:3].[Cl:2][PH2:4]
bonds: broken C1–Cl2, N3–P4; formed Cl2–P4
barrier: 67.1 kcal/mol
reaction energy: 25.9 kcal/mol